Calculated barriers (gas phase, no zero-point energy; closed-shell steps only)

{"reactant": "CCCC(C)/C(=C/Cl)CC", "reactions_kj_mol": [{"product": "C/C=C(\\CC)CCl.C=CC", "barrier": 252, "error": 3, "type": "loss of propene"}, {"product": "CCC[C@@H]1C[C@]1(CC)CCl", "barrier": 357, "error": 9}]}

{"reactant": "C=CC(C)OCF", "reactions_kj_mol": [{"product": "C/C=C/C.O=CF", "barrier": 178, "error": 2}, {"product": "C/C=C\\C.O=CF", "barrier": 190, "error": 2}, {"product": "C/C=C/CF.C=O", "barrier": 257, "error": 2, "type": "loss of formaldehyde"}, {"product": "C=CC=C.OCF", "barrier": 267, "error": 2, "type": "loss of butadiene"}, {"product": "C=CC(C)=O.CF", "barrier": 377, "error": 2, "type": "loss of fluoromethane"}, {"product": "CC(=O)CCCF", "barrier": 404, "error": 2}]}

{"reactant": "C[C@@]1(C(=O)F)OCC[C@H]1F", "reactions_kj_mol": [{"product": "CC1(C(=O)F)C=CCO1.F", "barrier": 261, "error": 3, "type": "loss of hydrogen fluoride"}, {"product": "C[C@@]1(F)OCC[C@H]1F.[C-]#[O+]", "barrier": 286, "error": 3, "type": "loss of carbon monoxide"}, {"product": "C=C(C(=O)F)C(F)CCO", "barrier": 292, "error": 3}, {"product": "C[C@]1(F)OCC[C@@H]1C(=O)F", "barrier": 302, "error": 3}, {"product": "C/C(OC/C=C\\F)=C(/O)F", "barrier": 348, "error": 3}, {"product": "C=C[C@@H](F)[C@@](C)(O)C(=O)F", "barrier": 356, "error": 3}, {"product": "C[C@]1(C(=O)F)C[C@H](F)CO1", "barrier": 375, "error": 3}, {"product": "C/C(C(=O)F)=C(/F)CCO", "barrier": 428, "error": 3}]}

{"reactant": "CN1[C@@H]2C[C@@](C)(N)[C@@H]21", "reactions_kj_mol": [{"product": "C[N+]1=CCC(C)(N)[CH-]1", "barrier": 177, "error": 9, "type": "ring opening"}, {"product": "C=CN(C)/C=C(\\C)N", "barrier": 225, "error": 9}, {"product": "CN1[C]C(C)(N)CC1", "barrier": 228, "error": 2}, {"product": "C=N[C@@H]1CC[C@@]1(C)N", "barrier": 277, "error": 2}, {"product": "C=N[C@H]1C[C@](C)(N)C1", "barrier": 279, "error": 2}, {"product": "CC(=N)CC1CN1C", "barrier": 292, "error": 2}]}

{"reactant": "CC(NN)OCC=O", "reactions_kj_mol": [{"product": "C=CO.CC(=O)NN", "barrier": 241, "error": 3}, {"product": "C[C@@H]1OC[C@H](O)N1N", "barrier": 249, "error": 2}, {"product": "C[C-](N[NH3+])OCC=O", "barrier": 301, "error": 2, "type": "[1,3] hydrogen shift"}, {"product": "CC(NN)O/C=C/O", "barrier": 311, "error": 2, "type": "[1,3] hydrogen shift"}, {"product": "C.N/N=C\\OCC=O", "barrier": 410, "error": 9, "type": "loss of methane"}, {"product": "C.N/N=C/OCC=O", "barrier": 429, "error": 2, "type": "loss of methane"}]}

{"reactant": "COC(=N)C(=O)C#N", "reactions_kj_mol": [{"product": "[C-]#[N+]C(=O)C(=N)OC", "barrier": 198, "error": 2, "type": "[1,2] shift of a group"}, {"product": "CNC(=O)C(=O)C#N", "barrier": 250, "error": 2, "type": "[1,3] shift of a group"}, {"product": "C#N.COC#N.[C-]#[O+]", "barrier": 266, "error": 2}, {"product": "COC#N.N=C=C=O", "barrier": 277, "error": 2}, {"product": "COC1=NC(=N)C1=O", "barrier": 357, "error": 3}]}